Easiest reactions found, calculated (gas phase, no zero-point energy; relative to the pair in contact; products in contact)

**BrCCc1ccccc1.CC(=O)[O-]**

| product | reaction energy (kcal/mol) | barrier (kcal/mol) | kind |
|---|---|---|---|
| CC(=O)OCCc1ccccc1.[Br-] | -17.2 ± 0.9 | 13.8 ± 1.0 | substitution at carbon |
| C=Cc1ccccc1.CC(=O)O.[Br-] | -15.3 ± 0.9 | 20.0 ± 0.9 | loss of bromide |
| CC(=O)OCc1ccccc1.[CH2-]Br | 62.4 ± 0.9 | 100.9 ± 0.9 | substitution at carbon |

* * *

**CC#[O+].FCBr**

| product | reaction energy (kcal/mol) | barrier (kcal/mol) | kind |
|---|---|---|---|
| CC(=O)F.[CH2+]Br | 24.7 ± 0.4 | 25.1 ± 0.4 | halogen transfer |
| C/C(Br)=[O+]/CF | 2.8 ± 0.4 | 37.2 ± 0.4 |  |
| C/C=[O+]/C(F)Br | 9.4 ± 0.4 | 49.4 ± 0.5 | addition |
| O=CCF.[CH2+]Br | 46.0 ± 0.4 | 70.4 ± 0.5 |  |

* * *

**Cc1ccc(CBr)cc1.[N-]=[N+]=[N-]**

| product | reaction energy (kcal/mol) | barrier (kcal/mol) | kind |
|---|---|---|---|
| C=C1C=CC(C)(N=[N+]=[N-])C=C1.[Br-] | 9.8 ± 0.8 | 23.6 ± 0.9 |  |
| CC1=C[C@H]2[N-]N=N[C@@]2(CBr)C=C1 | 26.5 ± 0.8 | 36.7 ± 0.8 | [3+2] cycloaddition |
| CC1=CC=C(CBr)[C@H]2[N-]N=N[C@@H]12 | 27.3 ± 0.9 | 37.1 ± 0.8 | [3+2] cycloaddition |
| C[C@]12C=CC(CBr)=C[C@H]1[N-]N=N2 | 29.9 ± 0.8 | 40.1 ± 0.9 | [3+2] cycloaddition |

* * *

**[OH3+].[SiH3]CBr**

| product | reaction energy (kcal/mol) | barrier (kcal/mol) | kind |
|---|---|---|---|
| C1[SiH2][Br+]1.O.[H][H] | -1.2 ± 0.3 | 2.2 ± 0.3 | loss of hydrogen |

* * *

**C=[O+]C.O=C(O)CBr**

| product | reaction energy (kcal/mol) | barrier (kcal/mol) | kind |
|---|---|---|---|
| COC[OH+]C(=O)CBr | 5.3 ± 0.6 | 9.8 ± 0.6 | addition |
| C=O.COC(=[OH+])CBr | -16.4 ± 0.6 | 41.7 ± 0.7 | substitution at carbon |
| C=[OH+].COC(=O)CBr | -4.5 ± 0.6 | 50.6 ± 0.6 |  |

* * *

**C=[OH+].CCBr**

| product | reaction energy (kcal/mol) | barrier (kcal/mol) | kind |
|---|---|---|---|
| [OH2+]CCCBr | -17.7 ± 0.3 | 51.1 ± 0.3 | addition |

* * *

**COC(=O)CBr.[C-]#N**

| product | reaction energy (kcal/mol) | barrier (kcal/mol) | kind |
|---|---|---|---|
| COC(=O)CC#N.[Br-] | -43.0 ± 0.6 | 5.6 ± 0.6 | substitution at carbon |
| COC([O-])(C#N)CBr | 2.1 ± 0.6 | 6.8 ± 0.6 | addition |
| C#N.CO/C([O-])=C/Br | 9.3 ± 0.6 | 12.2 ± 0.6 | hydrogen transfer between molecules |
| C#N.CO/C([O-])=C\Br | 9.6 ± 0.6 | 12.4 ± 0.6 | hydrogen transfer between molecules |
| CC#N.O=C([O-])CBr | -33.7 ± 0.6 | 61.2 ± 0.6 | substitution at carbon |

* * *

**Nc1ccc(CBr)cc1.[Cl-]**

| product | reaction energy (kcal/mol) | barrier (kcal/mol) | kind |
|---|---|---|---|
| Nc1ccc(CCl)cc1.[Br-] | -5.6 ± 0.7 | 11.6 ± 0.7 | substitution at carbon |
| C=C1C=CC(N)=CC1Cl.[Br-] | 26.8 ± 0.7 | 29.7 ± 0.8 |  |
| C=C1C=CC(N)(Cl)C=C1.[Br-] | 26.4 ± 0.7 | 32.1 ± 0.8 |  |
| CBr.[NH-]c1ccc(Cl)cc1 | 43.8 ± 0.7 | 90.6 ± 0.7 |  |

* * *

**CC(=O)[O-].N#Cc1ccc(CBr)cc1**

| product | reaction energy (kcal/mol) | barrier (kcal/mol) | kind |
|---|---|---|---|
| CC(=O)OCc1ccc(C#N)cc1.[Br-] | -16.4 ± 1.0 | 8.7 ± 1.0 | substitution at carbon |
| C[C@@H]1O[C@H]2/C(=C\Br)C=C[C-](C#N)[C@H]2O1 | 54.6 ± 1.0 | 90.4 ± 1.1 |  |

* * *

**FC(F)CBr.[F-]**

| product | reaction energy (kcal/mol) | barrier (kcal/mol) | kind |
|---|---|---|---|
| FCC(F)F.[Br-] | -29.2 ± 0.5 | 7.8 ± 0.5 | substitution at carbon |
| F.F/C=C/Br.[F-] | -4.8 ± 0.5 | 23.4 ± 0.4 | loss of hydrogen fluoride |
| C=C(F)F.F.[Br-] | -25.5 ± 0.6 | 48.9 ± 0.6 | loss of bromide |

* * *

**C=[O+]C.CC(=O)OCBr**

| product | reaction energy (kcal/mol) | barrier (kcal/mol) | kind |
|---|---|---|---|
| C/[O+]=C(\C)OCBr.C=O | -5.6 ± 0.6 | 15.4 ± 0.6 | substitution at carbon |
| C=O.CC(=O)[O+](C)CBr | 10.0 ± 0.6 | 26.5 ± 0.6 | substitution at carbon |
| C=O.CC#[O+].COCBr | 5.9 ± 0.6 | 54.4 ± 0.7 | loss of formaldehyde |

* * *

**CC(=O)OCBr.[C-]#N**

| product | reaction energy (kcal/mol) | barrier (kcal/mol) | kind |
|---|---|---|---|
| C=O.CC(=O)C#N.[Br-] | -11.7 ± 0.6 | 8.5 ± 0.6 | loss of bromide |
| CC(=O)OCC#N.[Br-] | -37.8 ± 0.7 | 11.6 ± 0.7 | substitution at carbon |
| CC(=O)[O-].N#CCBr | -19.1 ± 0.6 | 32.5 ± 0.6 | substitution at carbon |